N=CCOC(F)(F)F with 5 partners: lowest calculated barriers found (electronic energies, gas phase; relative to separate molecules; closed-shell steps only; from a machine-learned potential, ±0.8 kcal/mol)

| partner | products | barrier (kcal/mol) | reaction energy (kcal/mol) |
|---|---|---|---|
| hydrogen chloride | NC(Cl)COC(F)(F)F | 14 | -19 |
| trimethylamine | CNC(COC(F)(F)F)N(C)C | 68 | -15 |
| N,N-dimethylvinylamine | CC(/N=C/COC(F)(F)F)N(C)C | 46 | -19 |
| water | NC(O)COC(F)(F)F | 43 | -16 |
| ethanol | CCOC(N)COC(F)(F)F | 40 | -18 |